Addition, calculated barrier and reaction energy (gas phase, no zero-point energy; relative to separate molecules; closed-shell steps only; machine-learned potential, ±0.8 kcal/mol)

barrier, reaction energy in kcal/mol
O=Cc1cccs1.Sn1nn[nH][nH][nH]1 | OC(c1cccs1)n1[nH]nnn(S)[nH]1 | 25 | -23
CC#CC#CN.SCNOCS | CC=C=C=C(N)SCNOCS | 39 | -28
C=CCC(O)S.OC(O)C1=CC1 | C[C@H](C[C@@H](O)S)[C@@H]1CC1=C(O)O | 36 | -45
N/C(F)=C(/N)S.NCNCCO | NCN[C@H](CO)[C@@](N)(F)[C@H](N)S | 83 | -24
CC(P)C1=[S+][BH2-]1.OCC1=CNC1 | CC(P)C1[BH2-][S+]1C1NC/C1=C\O | 13 | -28
C=C/N=C/C=O.CNOC#CO | C=CNC(C=O)N(C)OC#CO | 39 | -17